Calculated reactions, lowest barriers found (gas phase, electronic energies; products apart; closed-shell steps only)

product, barrier, reaction energy (kcal/mol)

# CN[C@]1(C)CBC[C@@H]1C
C[NH2+]C1(C)CBC[C-]1C	86.6 ± 0.7	+81.0 ± 0.6

# CC1=CC[C@H]2O[C@@H](N)[C@H]2C1
C/C(=C/CC=O)C/C=C\N	46.2 ± 0.7	+8.4 ± 0.7
C=CC(=C)C.NC1C=CO1	74.6 ± 0.7	+51.8 ± 0.7

# C/N=C(\C)C1C=CCP1
CN[C@@]1(C)[C@H]2C=CP[C@H]21	40.5 ± 0.6	+11.6 ± 0.6
C=N[C@@]1(C)[C@H]2CCP[C@H]21	58.3 ± 0.7	+11.4 ± 0.6
C=C/C=C(P)/C(C)=N/C	70.3 ± 2.1	+19.4 ± 0.6

# O=C1BC(O)O1
O=C(O)[BH2-]C#[O+]	12.7 ± 0.4	-42.1 ± 0.5

# O=C(F)CSNO
C=C(O)F.ON=S	44.6 ± 0.5	+40.7 ± 0.5
F.O=C1CSNO1	45.0 ± 0.5	+7.3 ± 0.5
ON1SCC1(O)F	53.6 ± 0.5	+14.3 ± 0.5
F.O=C=CSNO	56.1 ± 0.5	+27.7 ± 0.5
N=O.O=C(F)CS	61.3 ± 0.5	+25.3 ± 0.5

# COCCCc1ccc(F)cc1
CO[C@H]1CC[C@]12C=CC(F)=CC2	75.7 ± 2.2	+34.6 ± 0.8
C=O.CCCc1ccc(F)cc1	89.0 ± 2.2	+9.0 ± 0.8
COC[C@H]1C[C@@]12C=C[C@H](F)C=C2	90.1 ± 0.9	+39.2 ± 0.8
C.O=CCCc1ccc(F)cc1	90.6 ± 2.2	-1.5 ± 0.8
CO[C@H]1CCC2=CCC(F)=C[C@H]21	95.8 ± 2.2	+16.9 ± 0.9

# CC1=CO/C(=C\O)P1
C[C@H]1[C@@H]2O/C(=C\O)P12	49.8 ± 2.1	+19.8 ± 0.6
C#CC.O=CC(O)=P	65.8 ± 0.6	+37.7 ± 0.6
C[C@]12CO[C@@]1(C=O)P2	68.0 ± 0.6	+22.1 ± 0.6
C/C(C=O)=P/C=C/O	69.7 ± 0.6	-0.2 ± 0.6
CC1=C[OH+]/C(=C\O)[P-]1	70.8 ± 0.6	+61.3 ± 0.6

# CNC1=C(/C(F)=N/CBr)C1
CNC1=CC1=C=NCBr.F	55.3 ± 0.7	+41.6 ± 0.7
CN=C=C(C)/C(F)=N/CBr	76.7 ± 0.7	-26.3 ± 0.7
CN(CBr)/C(F)=C1/CC1=N	78.7 ± 0.7	+1.3 ± 0.7

# NN[C@]1(ON)S[C@H]1O
N/[NH+]=C(\ON)C(O)[S-]	18.9 ± 0.6	+10.4 ± 0.6
NNC(S)(C=O)ON	31.1 ± 0.6	-4.8 ± 0.6

# O=C1C[C@]2([C@@H](O)F)N[C@H]12
F.O=C[C@]12CC(=O)[C@H]1N2	47.8 ± 0.6	+12.2 ± 0.6
OC1=CN/C(=C(\O)F)C1	79.3 ± 0.6	-8.1 ± 0.6

# CC(=O)CCCCCl
C=CCCC(C)=O.Cl	58.6 ± 0.6	+18.9 ± 0.6
C=C(C)O.C=CCCl	62.0 ± 0.6	+35.6 ± 0.6
C=C(O)CCCCCl	68.4 ± 0.6	+11.1 ± 0.6
C/C(O)=C/CCCCl	71.8 ± 0.6	+7.7 ± 0.6
C=CCCCl.CC=O	80.4 ± 0.6	+30.6 ± 0.6
C[C@]1(O)CCC[C@@H]1Cl	80.6 ± 0.6	-2.2 ± 0.6
C[C@]1(O)CCC[C@H]1Cl	82.2 ± 0.6	-5.7 ± 0.6
C[C@H]1CC[C@@H](CCl)O1	90.9 ± 2.1	+3.4 ± 0.6
C=C=O.CCCCCl	91.3 ± 0.6	+28.0 ± 0.6
C=CCC(C)=O.CCl	92.7 ± 2.1	+26.2 ± 0.6
CCCC(Cl)C(C)=O	97.9 ± 0.6	+0.6 ± 0.6

# NCCC1(NO)CCCS1
NCCC1([NH2+][O-])CCCS1	50.9 ± 0.7	+10.7 ± 0.7
NCCC1(O)CCCSN1	52.5 ± 0.7	-28.4 ± 0.7
NCCC1([S-])CCC[NH+]1O	66.2 ± 0.7	+14.9 ± 0.7
C=CCC(S)(CCN)NO	81.1 ± 2.1	+19.7 ± 0.7
N=O.NCCC1CCCS1	98.3 ± 0.7	+32.1 ± 0.7
CCCS/C(CCN)=N\O	99.8 ± 0.7	+5.4 ± 0.7